Hydrogen shift, calculated barrier and reaction energy (gas phase, electronic energies; closed-shell steps only; ±0.03 eV)

barrier, reaction energy in eV
- Nc1ccc(CC(=O)CO)cc1 → N=C1C=CC(CC(=O)CO)=CC1: 3.55, +1.24
- CN1CC(O)C=N1 → C[NH+]1CC(O)=C[N-]1: 2.68, +1.82
- C=C1CO[C@@H]2C[C@]2(C)N1 → C=C1CO[C@@H]2[CH-][C@]2(C)[NH2+]1: 3.16, +3.04
- O=C(CO)Cc1ccc(F)cc1 → O=C(/C=C1/C=CC(F)=CC1)CO: 4.03, +1.27
- N#Cc1ccc(CC(=O)CO)cc1 → N#CC1=CC/C(=C\C(=O)CO)C=C1: 4.10, +1.10
- C=C/C(C)=N\N1BCC1 → C=C/C(C)=N\[N+]1=CC[BH2-]1: 2.36, +0.74
- CC1=C2C(=S)CON2CC=N1 → CC1=C2C([S-])=CO[NH+]2CC=N1: 2.76, +1.62
- CC1=CPCN(C)C1 → CC1=C[P-]C[NH+](C)C1: 1.86, +1.33
- C=C1NN[C@@H]1[C@](C)(N)Cl → C=C1[NH2+]N[C-]1C(C)(N)Cl: 4.00, +2.56
- O=C(CO)Cc1ccc(Cl)cc1 → O=C(/C=C1/C=CC(Cl)=CC1)CO: 3.90, +1.09